Loss of methanethiol: 11 computed examples (gas phase, no zero-point energy; products apart; closed-shell steps only)

(barrier, reaction energy; kJ/mol)
C=C(C)C(=S)C(S)SC → C=C(C)C(=S)C=S.CS: 176 ± 3, +88 ± 3
CCCCN(O)SC → CCC/C=N/O.CS: 210 ± 9, +6 ± 2
CS[C@]1(ON)CC=NC[C@@H]1C → CC1CN=CC=C1ON.CS: 223 ± 3, +71 ± 3
C=NC(C)(CS)NC → C=N/C(C)=N\C.CS: 310 ± 3, +63 ± 2
CS[C@H](N)[C@H](C)NO → CC(C=N)NO.CS: 225 ± 2, +87 ± 2
CSC#CCN(C)SC → C/N=C/C#CSC.CS: 319 ± 3, +26 ± 3
CSCC(C)CC(C)(C)F → C=C(C)CC(C)(C)F.CS: 315 ± 3, +84 ± 3
CSC(C)/C(F)=C\O → C/C=C(\F)C=O.CS: 134 ± 2, +46 ± 2
CSC(=C=NCO)C(C)C → CC(C)C#C/N=C\O.CS: 262 ± 3, +81 ± 3
CSC(=O)OCC(=N)CN → CS.NCC1=NC(=O)OC1: 178 ± 3, +28 ± 3
COC(S)OC(C)C → CC(C)OC=O.CS: 296 ± 2, -58 ± 2